Easiest reactions found, calculated (gas phase, electronic energies; reactants and products apart; closed-shell steps only; machine-learned potential)

CCC(=N)[C@@H]1C(=O)ON2C[C@@H]12
1. C=N/C=C/C(=N)CC.O=C=O; Ea = 2.22 ± 0.03 eV; energy change -1.84 ± 0.03 eV  (loss of carbon dioxide)
2. CCC(=N)C1C(=O)ON=C1C; Ea = 2.46 ± 0.09 eV; energy change -1.17 ± 0.03 eV
3. CCC(=N)[C@H](C(=O)O)[C@@H]1C=N1; Ea = 2.50 ± 0.03 eV; energy change -0.69 ± 0.03 eV
4. CCC1=N[C@]2(O)ON3C[C@H]3[C@H]12; Ea = 3.31 ± 0.03 eV; energy change 1.15 ± 0.03 eV
5. CC/C(N)=C1/C(=O)ON2CC12; Ea = 3.75 ± 0.03 eV; energy change -0.38 ± 0.03 eV  ([1,3] hydrogen shift)
CC1=C(NS)C1
1. CC1C/C1=[NH+]/[S-]; Ea = 1.36 ± 0.02 eV; energy change -0.37 ± 0.02 eV  ([1,4] hydrogen shift)
2. C=C1CC1=N.S; Ea = 2.15 ± 0.09 eV; energy change 0.31 ± 0.02 eV  (loss of hydrogen sulfide)
3. CC(C)=C=NS; Ea = 3.06 ± 0.02 eV; energy change -1.16 ± 0.02 eV
4. C=C1C/C1=N/S.[H][H]; Ea = 3.25 ± 0.02 eV; energy change 1.27 ± 0.02 eV  (loss of hydrogen)
5. CC1=CC/1=N/S.[H][H]; Ea = 3.25 ± 0.02 eV; energy change 1.24 ± 0.02 eV  (loss of hydrogen)
C=NN(C)SC.O=C1NCCN1
1. CSN(C)NCOC1=NCCN1; Ea = 1.23 ± 0.04 eV; energy change 0.31 ± 0.04 eV  (addition)
OCC[C@@H]1CNN[C@@H](O)O1
1. O=CNNCC(O)CCO; Ea = 1.79 ± 0.03 eV; energy change -0.42 ± 0.03 eV
C/C=C1/NS1.Cc1ccc(O)o1
1. CC1=CC[C@@](O)([C@@H](C)C2=NS2)O1; Ea = 0.99 ± 0.04 eV; energy change -1.05 ± 0.04 eV  (addition)
2. CC1=C[C@@H]([C@H](C)[C-]2[NH2+]S2)C(=O)O1; Ea = 1.10 ± 0.04 eV; energy change 0.11 ± 0.04 eV  (addition)
CC(S)=C1CC1.CC/N=C1/CO1
1. C=C(S)C1(N(CC)C2CO2)CC1; Ea = 1.51 ± 0.04 eV; energy change -1.09 ± 0.04 eV  (addition)